Isomers, calculated energies in kJ/mol (electronic energies, gas phase; best shapes found; ±3 kJ/mol)

isomer,energy
CS/C(N)=C\S,0
CS[C@H]1S[C@@H]1N,2
CSC(N)C=S,12

isomer,energy
CC/C(=N\C)OCCC(C)=O,0
C=C1CCOC(CC)(NC)O1,30
C=C(O)CCO/C(CC)=N/C,31
C=C(O)CCO/C(=C/C)NC,107

isomer,energy
N=CC1CCSN=C1F,0
NCC1=CCSN=C1F,9
FC1=NSCCC12CN2,49
[CH2-]/[NH+]=C1\CCSN=C1F,90
C=CC1(/C(F)=N\S)CN1,158
FC1=NSCCC12[CH-][NH2+]2,263
F/C([N-][S+]1CC1)=C1\CN1,364

isomer,energy
COC([SiH3])C(=O)O,0
CO/C=C(\O)O[SiH3],8
COC([SiH3])=C(O)O,83

isomer,energy
N=CC(C/C=C\S)C(N)=O,0
C=CC(S)N/C=C/C(N)=O,25
C=CC(S)/N=C/CC(N)=O,27
C=CC(S)N/C=C/C(=N)O,70
C=CC([S-])/[NH+]=C/CC(N)=O,101

isomer,energy
C=NC(CS)(NCCl)OC,0
C=NC(S)(CNCCl)OC,20
COC1(CNCCl)SN1C,75
C=[NH+]C([S-])(CNCCl)OC,82